Calculated relative energies of isomers, kcal/mol (electronic energies, gas phase; best shapes found; machine-learned potential, ±0.6 kcal/mol)

CC1=NO[C@](C)(N)[C@@H]1C < C[C@H]([C@H]1C=N1)[C@@](C)(N)O < C=C1NO[C@](C)(N)[C@@H]1C < C/C=C/CNOC(C)=N < C[C@@H]1[C@H]2CN2O[C@]1(C)N < CC(=N)[C@H](C)[C@H]1CN1O < C=C(N)[C@H](C)[C@H]1CN1O
0.0, 15.3, 16.9, 26.1, 32.0, 40.1, 41.4